Lowest calculated barriers found (electronic energies, gas phase; products apart; closed-shell steps only; machine-learned potential)

O=C1N=C(Cl)CC12C=CCC2

| product | barrier (kcal/mol) | reaction energy (kcal/mol) |
|---|---|---|
| O=C/N=C(/Cl)CC1=CC=CC1 | 62.4 ± 0.8 | 19.0 ± 0.8 |
| C/C(Cl)=N\C(=O)C1=CC=CC1 | 68.4 ± 0.8 | 8.4 ± 0.8 |
| O=C=NC(Cl)/C=C1/C=CCC1 | 80.3 ± 0.8 | 7.3 ± 0.8 |
| O=C1N=C(Cl)[C@@H]2[C@H]3CCC[C@]132 | 91.7 ± 2.1 | 5.0 ± 0.8 |
| C/C=C\C=C1\CC(Cl)=NC1=O | 98.0 ± 0.8 | 11.4 ± 0.8 |
| OC1=NC(Cl)=CC12C=CCC2 | 98.5 ± 0.8 | 9.9 ± 0.8 |


CC[C@@H]1NC[C@H]1S

| product | barrier (kcal/mol) | reaction energy (kcal/mol) |
|---|---|---|
| C=N.CC/C=C/S | 62.8 ± 2.1 | 15.5 ± 0.5 |
| CCCNCC=S | 67.2 ± 0.5 | -0.4 ± 0.5 |
| C=CS.CCC=N | 68.6 ± 2.1 | 11.4 ± 0.5 |
| CCC(C=S)NC | 68.8 ± 0.5 | -2.6 ± 0.5 |
| CCC1=CCN1.S | 75.2 ± 2.1 | 22.9 ± 0.5 |


C=C=C(C)C1=CC1

| product | barrier (kcal/mol) | reaction energy (kcal/mol) |
|---|---|---|
| C=CC1=C(C)C1=C | 37.6 ± 0.3 | -14.2 ± 0.3 |
| C=CC(C)=C1C=C1 | 86.9 ± 0.3 | -7.2 ± 0.3 |